Calculated reactions, lowest barriers found (electronic energies, gas phase; relative to separate molecules; products apart, ions in contact; ±0.6 kcal/mol)

{
 "reactant": "CC#CC(=O)SCOC",
 "reactions_kcal_mol": [
  {
   "product": "CC=C=C=O.COC=S",
   "barrier": 42.7,
   "reaction_energy": 19.5
  },
  {
   "product": "C=S.COC(C)=C=C=O",
   "barrier": 57.9,
   "reaction_energy": 29.0
  },
  {
   "product": "C=C=C=C(O)SCOC",
   "barrier": 63.1,
   "reaction_energy": 26.2,
   "type": "[1,5] hydrogen shift"
  },
  {
   "product": "C=C=C=C=O.COCS",
   "barrier": 67.0,
   "reaction_energy": 38.8
  },
  {
   "product": "CC1=C=C(O)SCOC1",
   "barrier": 96.2,
   "reaction_energy": 8.7
  }
 ]
}
{
 "reactant": "C=C/C(C)=N\\N.S=C=C1CCO1",
 "reactions_kcal_mol": [
  {
   "product": "C/C(=N/N)C(C)C(=S)C1=CCO1",
   "barrier": 34.3,
   "reaction_energy": -33.1,
   "type": "addition"
  }
 ]
}
{
 "reactant": "COC(N)NC=S",
 "reactions_kcal_mol": [
  {
   "product": "COC=N.N=CS",
   "barrier": 29.9,
   "reaction_energy": 19.9
  },
  {
   "product": "CO/C=N/C=S.N",
   "barrier": 49.3,
   "reaction_energy": 17.6,
   "type": "loss of ammonia"
  },
  {
   "product": "CO.N/C=N/C=S",
   "barrier": 51.6,
   "reaction_energy": 14.8,
   "type": "loss of methanol"
  },
  {
   "product": "CO.N=CNC=S",
   "barrier": 53.9,
   "reaction_energy": 12.8,
   "type": "loss of methanol"
  },
  {
   "product": "N[C@@H]1N[C@H](S)CO1",
   "barrier": 75.8,
   "reaction_energy": -2.7
  }
 ]
}
{
 "reactant": "CNC(/N=C\\Br)OCP",
 "reactions_kcal_mol": [
  {
   "product": "CN/C=N/CBr.O=CP",
   "barrier": 37.2,
   "reaction_energy": 2.7
  },
  {
   "product": "C[NH+]1C=NC1OCP.[Br-]",
   "barrier": 49.0,
   "reaction_energy": 35.0,
   "type": "loss of bromide"
  }
 ]
}